Calculated reaction energies (electronic energies, gas phase; closed-shell steps only; ±3 kJ/mol)

# CC1(O)COC=C(C#N)C1
1. C[C@]12CO[C@H](O1)[C@@H](C#N)C2; energy change -4 kJ/mol
2. C=C(C#N)COCC(C)=O; energy change 78 kJ/mol
3. CC12COC=C(C1)C(=N)O2; energy change 172 kJ/mol
4. C[C@]12CO[C@H](O1)C(=C=N)C2; energy change 112 kJ/mol
5. CC(=O)CO/C=C(\C)C#N; energy change 52 kJ/mol
6. CO/C=C(/C#N)CC(C)=O; energy change 53 kJ/mol

# C=CC1CC[SiH2]1
1. C1=CC[SiH2]CC1; energy change -89 kJ/mol
2. C=C=CCC[SiH3]; energy change 69 kJ/mol

# CCC1=CCOOCC1
1. CC/C(=C/C=O)CCO; energy change -243 kJ/mol
2. CC/C(=C/CO)CC=O; energy change -230 kJ/mol
3. C=C/C(=C\COO)CC; energy change 48 kJ/mol